Lowest calculated barriers found (gas phase, electronic energies; products apart; closed-shell steps only; ±0.6 kcal/mol)

From CC(C)(N)C(CP)CS

| product | barrier (kcal/mol) | reaction energy (kcal/mol) |
|---|---|---|
| CC(C)=C(CP)CS.N | 69.9 | +12.1 |
| C=C(C)C(CP)CS.N | 75.1 | +14.9 |
| CC(CSP)C(C)(C)N | 79.5 | -11.4 |
| C=S.CC(C)(N)CCP | 82.6 | +24.5 |
| CC(C)=N.PCCCS | 96.7 | +14.3 |


From CC1CC([O-])=C=[NH+]1

| product | barrier (kcal/mol) | reaction energy (kcal/mol) |
|---|---|---|
| CC1CC(=O)C=N1 | 45.7 | -36.3 |
| C[C@]12CC(=O)[C@H]1N2 | 59.0 | -3.7 |
| O=C1C[C@H]2C[C@@H]1N2 | 62.8 | -14.2 |